Isomers by computed energy, kJ/mol (gas phase, no zero-point energy; best shapes found; from a machine-learned potential, ±2 kJ/mol)

| isomer | energy |
|---|---|
| N/C(CO)=N/CBr | 0 |
| NC1(Br)COCN1 | 5 |
| C=NC(N)(O)CBr | 9 |
| C=N[C@H](N)[C@@H](O)Br | 27 |
| C=NC(N)(Br)CO | 30 |